Lowest calculated barriers found (gas phase, no zero-point energy; reactants and products apart; closed-shell steps only)

reaction, barrier, reaction energy (kcal/mol)
C#CC1CCS1.O[C@H]1C[C@@H]1Cl >> C=C(O[C@H]1C[C@@H]1Cl)[C@H]1CCS1  47.5 ± 0.8  -35.6 ± 0.8
CO/C=C(/CO)OC >> COCC1(OC)CO1  61.8 ± 0.3  8.3 ± 0.3
CO/C=C(/CO)OC >> C=C(CO)OC.C=O  80.1 ± 2.0  7.5 ± 0.3
CO/C=C(/CO)OC >> CO[C@H]1C(O)[C@@H]1OC  80.7 ± 0.3  11.6 ± 0.3
CC1(C)CO/C1=C\P >> C=C(C)C.O=C=CP  56.5 ± 0.6  5.8 ± 0.6
CC1(C)CO/C1=C\P >> CC(C)(CO)C1=CP1  63.5 ± 0.6  8.6 ± 0.6
CC1(C)CO/C1=C\P >> C=O.CC(C)=C=CP  75.0 ± 0.6  27.8 ± 0.6